Isomers, calculated energies in kJ/mol (gas phase, electronic energies; best shapes found; from a machine-learned potential, ±3 kJ/mol)

isomer,energy
N#CCC(=N)Cc1ccco1,0
N#CCC(=N)/C=C1\C=CCO1,48
N#CCC(=N)C=C=C/C=C\O,139
N=C1C=C=N[C@@H]2C=CO[C@H]2C1,206

isomer,energy
C=N[C@@H](CC)O[C@H](C)Br,0
CC/C(C)=N\OC(C)Br,67
CC[C@@H]1CN1O[C@H](C)Br,172

isomer,energy
C=C1C=NCP1Cl,0
Cc1cncp1Cl,5
CC1=PC(Cl)N=C1,65
CC=C=N/C=P/Cl,129
CC1=CNC#P1Cl,141

isomer,energy
CP(C)C1(N)CCCO1,0
CP(C)C(=N)CCCO,38
CP(C)/C(N)=C\CCO,43
C=[PH](C)C(=N)CCCO,189